Computed reactions, easiest found (gas phase, no zero-point energy; closed-shell steps only)

O=C1C(=O)N2CCNC1N2

| product | reaction energy (eV) | barrier (eV) | kind |
|---|---|---|---|
| NCCN1N=CC(=O)C1=O | -0.54 ± 0.03 | 2.43 ± 0.03 |  |
| N=CCn1[nH]cc(O)c1=O | -0.53 ± 0.03 | 3.00 ± 0.09 |  |
| O=C1[C@@H]2NN3CCN2[C@@]13O | 0.96 ± 0.03 | 3.28 ± 0.03 |  |
| C=NC1NN(C)C(=O)C1=O | -0.05 ± 0.03 | 4.40 ± 0.03 |  |